Calculated relative energies of isomers, kcal/mol (gas phase, no zero-point energy; best shapes found; machine-learned potential, ±0.6 kcal/mol)

N#CC(N)CC(N)=O  0.0
N#CC(N)CC(=N)O  13.6
N=C1CC(N)C(=N)O1  13.6
NC1=C=NC(N)(O)C1  73.8